Loss of ethylene, calculated barrier and reaction energy (gas phase, no zero-point energy; products apart; closed-shell steps only; ±0.6 kcal/mol)

(barrier, reaction energy; kcal/mol)
- CCBOC → BOC.C=C: 49, 36
- CCN/C(C)=C(\N)OC → C=C.COC(N)C(C)=N: 54, 16
- CCC(CC)C(=S)S → C=C.CCC=C(S)S: 56, 36
- CCC/N=N\COCC → C=C.C=NNCOCC: 63, 19
- CCC(C)/C(Br)=C(\C)N → C/C=C(\Br)C(C)N.C=C: 64, 33
- C=C(C)C(CC)N(O)CC → C=C.CCN(O)C=C(C)C: 67, 24
- CCC1N=C(Cl)S1 → C=C.ClC1N=CS1: 68, 36
- CC[SiH]1CCN1OC → C=C.CON1CC[SiH2]1: 71, 35
- C=CC(O)C(C)(C)CN → C=C.CC(C)(C=O)CN: 92, 17
- C=COCC(N)CCC → C=C.CCCC(N)C=O: 99, 11